Calculated reaction energies (gas phase, no zero-point energy; relative to the pair in contact; products in contact; closed-shell steps only; machine-learned potential, ±1.1 kcal/mol)

From C=CC(=O)Cc1ccc(OC)cc1.[Br-]

| product | reaction energy (kcal/mol) | kind |
|---|---|---|
| C=CC(=C)[O-].COc1ccc(Br)cc1 | 51.7 | substitution at carbon |